Computed reactions, easiest found (gas phase, electronic energies; products apart; closed-shell steps only; from a machine-learned potential)

product, barrier, reaction energy (eV)

Reactions of C[C@@H]1NN[C@]1(O)NN
CC(NN)C(=O)NN	1.70 ± 0.02	-1.08 ± 0.02
CC(NN)/C(O)=N\N	2.46 ± 0.03	-0.60 ± 0.02
CC1=C(NN)NN1.O	2.49 ± 0.02	1.02 ± 0.02
CC(NN)/C(O)=N/N	2.53 ± 0.02	-0.79 ± 0.02
CCNNC(=O)NN	2.98 ± 0.03	-1.34 ± 0.02

---

Reactions of C=C(N)C(=C)C(C)C
C=C(C(C)=N)C(C)C	2.74 ± 0.02	-0.15 ± 0.02
CC(C)C1(C)CC1=N	2.95 ± 0.09	0.76 ± 0.02
[CH-]=C([NH3+])C(=C)C(C)C	3.10 ± 0.02	2.86 ± 0.02
C=C(N)[C@@]1(C)C[C@@H]1C	3.36 ± 0.09	0.30 ± 0.02
CC(C)C1CCC1=N	3.67 ± 0.09	0.12 ± 0.02

---

Reactions of CC#CCCC(C)NC
C.CC#CCC/C=N/C	3.68 ± 0.09	0.54 ± 0.03
C.CC#CCC/C=N\C	3.68 ± 0.09	0.71 ± 0.03
C/C=N/C.CC#CCC	4.43 ± 0.03	0.62 ± 0.03
C=CNC.CC#CCC	4.54 ± 0.03	0.81 ± 0.03

---

Reactions of CC[C@@H]([C@H](N)O)[C@@H](O)P
CC[C@@H](C=O)[C@@H](O)P.N	2.07 ± 0.03	0.53 ± 0.03
CC[C@H](C=P)[C@H](N)O.O	2.39 ± 0.03	0.47 ± 0.03
CC[C@@H](C=N)[C@@H](O)P.O	2.58 ± 0.03	0.72 ± 0.03
CC/C(=C/P)C(N)O.O	3.24 ± 0.03	0.50 ± 0.03
CC[C@H](C=O)[C@H](N)O.P	3.25 ± 0.03	0.63 ± 0.03
CCCC(O)P.NC=O	3.54 ± 0.03	0.07 ± 0.03

---

Reactions of ClC1C=NCOC1
C=N/C=C/Cl.C=O	2.37 ± 0.02	1.52 ± 0.02
C1=CN=COC1.Cl	2.43 ± 0.02	0.43 ± 0.02
C1=COCN=C1.Cl	2.75 ± 0.02	0.49 ± 0.02
ClC1=CN=COC1.[H][H]	2.77 ± 0.02	1.20 ± 0.02
C=N/C=C(/Cl)CO	3.08 ± 0.02	0.56 ± 0.02
C=N[C@@H]1OC[C@@H]1Cl	3.22 ± 0.02	0.97 ± 0.02
C=NCC(Cl)C=O	3.28 ± 0.02	0.30 ± 0.02

---

Reactions of C=C1CC(C)P(CCN)CO1
C=C1CC(C)P(=C)(CCN)O1	2.66 ± 0.03	-0.07 ± 0.03
C=C1CC(C)PCO1.C=CN	3.28 ± 0.03	0.95 ± 0.03
C=C=CC(C)P(CO)CCN	3.69 ± 0.03	1.16 ± 0.04

---

Reactions of O=C[C@@H](O)[C@H](O)OC(F)(F)F
F.O=C(F)F.O=CC(O)C=O	1.73 ± 0.03	0.92 ± 0.03
O=CC(O)C=O.OC(F)(F)F	1.93 ± 0.03	0.50 ± 0.03
O[C@H]1[C@@H](OC(F)(F)F)O[C@@H]1O	2.52 ± 0.03	0.54 ± 0.03
O/C=C(/O)C(O)OC(F)(F)F	3.21 ± 0.03	0.44 ± 0.03

---

Reactions of CN1CCCN=C1[SiH2]N
CN1CCCN/C1=[SiH]\N	1.98 ± 0.03	0.79 ± 0.03
C=C.C=N/C(=N/C)[SiH2]N	2.74 ± 0.03	1.97 ± 0.03
C.N[SiH2]C1=NCCC=N1	3.64 ± 0.03	0.63 ± 0.03
C=CCN/C(=N/C)[SiH2]N	3.80 ± 0.03	0.72 ± 0.03